Isomers, calculated energies in kcal/mol (gas phase, no zero-point energy; best shapes found)

| isomer | energy |
|---|---|
| O=C1CSCC2=C(C2)O1 | 0.0 |
| O=C=CSCC1CC1=O | 0.7 ± 0.6 |
| C=C1CC1OC(=O)C=S | 1.6 ± 0.6 |
| C=C1CC12OC(O)=CS2 | 6.3 ± 0.7 |
| O=C1C/C1=C/S/C=C/O | 14.3 ± 0.6 |
| O=C=CSCC1=C(O)C1 | 21.2 ± 0.6 |
| OC1=CSCC2=C(C2)O1 | 21.6 ± 0.6 |

| isomer | energy |
|---|---|
| C/C=C(\C)C=C(C)C | 0.0 |
| C=C(C)/C(=C\C)CC | 1.9 ± 0.3 |
| C=CC(C)C=C(C)C | 4.3 ± 0.3 |
| C=C(C)C1[C@@H](C)[C@@H]1C | 8.3 ± 0.3 |

| isomer | energy |
|---|---|
| CC1(C)CCCOC1(C)CS | 0.0 |
| CC1(C)CCCOC(CS)C1 | 5.4 ± 0.8 |
| C=CCC(C)(C)C(C)(O)CS | 12.9 ± 0.8 |
| C=C(CS)OCCCC(C)C | 17.0 ± 0.8 |
| CC(C)=CCCOC(C)CS | 20.1 ± 0.8 |
| C=C(C)CCCOC(C)CS | 21.1 ± 0.8 |

| isomer | energy |
|---|---|
| CC(=O)OC1C=CCC1 | 0.0 |
| C=C/C=C/COC(C)=O | 15.7 ± 0.4 |
| C=CC(C=C)OC(C)=O | 20.6 ± 0.4 |
| C=C[C@@H]1C[C@H]1OC(C)=O | 26.7 ± 0.4 |

| isomer | energy |
|---|---|
| C[C@]1(F)[C@@H](N)CN[C@@H]1N | 0.0 |
| C[C@@](F)(C=N)[C@@H](N)CN | 9.9 ± 0.6 |
| C[C@]1(F)[C@H](CN)N[C@@H]1N | 16.3 ± 0.6 |

| isomer | energy |
|---|---|
| C=C(C)C#C/C(=C\C)CO | 0.0 |
| C=C(C)C#CC1(CC)CO1 | 14.4 ± 0.4 |
| CC1=C=C=C(CO)C(C)C1 | 35.4 ± 0.4 |